Calculated reactions, lowest barriers found (gas phase, no zero-point energy; products apart; closed-shell steps only; from a machine-learned potential)

Reactant: C=C(C)P(OC)SC
Product: C=S.COP=C(C)C
Barrier: 43.2 ± 0.6 kcal/mol
Reaction energy: 40.6 ± 0.6 kcal/mol

Reactant: C=C(C)P(OC)SC
Product: C=O.CSP=C(C)C
Barrier: 53.6 ± 0.6 kcal/mol
Reaction energy: 28.7 ± 0.6 kcal/mol

Reactant: C=C(C)P(OC)SC
Product: C=C1C[PH]1(OC)SC
Barrier: 72.8 ± 0.6 kcal/mol
Reaction energy: 54.6 ± 0.6 kcal/mol

Reactant: C=C(C)P(OC)SC
Product: C=C(C)PSC.C=O
Barrier: 76.7 ± 0.6 kcal/mol
Reaction energy: 33.2 ± 0.6 kcal/mol

Reactant: C=C(C)P(OC)SC
Product: CC/C(C)=[P+](\[O-])SC
Barrier: 85.6 ± 0.6 kcal/mol
Reaction energy: -4.0 ± 0.6 kcal/mol

Reactant: C=C(C)P(OC)SC
Product: COP1SCCC1C
Barrier: 91.0 ± 0.6 kcal/mol
Reaction energy: -18.7 ± 0.6 kcal/mol

* * *

Reactant: C=NC(=O)CB(CS)PC
Product: C=[NH+]C(=O)/C=[B-](\CS)PC
Barrier: 50.8 ± 0.7 kcal/mol
Reaction energy: 16.6 ± 0.7 kcal/mol

Reactant: C=NC(=O)CB(CS)PC
Product: C=NC1CP(C)B(CS)O1
Barrier: 52.3 ± 2.1 kcal/mol
Reaction energy: -29.9 ± 0.7 kcal/mol

Reactant: C=NC(=O)CB(CS)PC
Product: C/N=C1/CB(CS)P(C)O1
Barrier: 60.3 ± 0.7 kcal/mol
Reaction energy: -14.1 ± 0.7 kcal/mol

Reactant: C=NC(=O)CB(CS)PC
Product: CN1C(=O)CB(CS)P1C
Barrier: 70.2 ± 0.7 kcal/mol
Reaction energy: -31.0 ± 0.7 kcal/mol

Reactant: C=NC(=O)CB(CS)PC
Product: CP1CNC(=O)CB1CS
Barrier: 70.3 ± 0.7 kcal/mol
Reaction energy: -26.8 ± 0.7 kcal/mol

* * *

Reactant: CC[C@]1(C)CN(O)[C@H]1C(C)=O
Product: C=C(C)CC.CC(=O)/C=N\O
Barrier: 57.7 ± 2.1 kcal/mol
Reaction energy: 10.5 ± 0.8 kcal/mol

Reactant: CC[C@]1(C)CN(O)[C@H]1C(C)=O
Product: CCC1(C)C[NH+](O)/C1=C(/C)[O-]
Barrier: 66.8 ± 0.8 kcal/mol
Reaction energy: 23.8 ± 0.8 kcal/mol